Isomers by computed energy, kJ/mol (gas phase, electronic energies; best shapes found; machine-learned potential)

COCC(C=O)C(=O)O  0
CO/C=C(\CO)C(=O)O  14 ± 2
CO/C=C(/CO)C(=O)O  30 ± 2
COCC1(C(=O)O)CO1  89 ± 2
COC1(C(=O)O)COC1  89 ± 2

---

C[C@H]1N[C@H](O)P[C@@]1(O)Br  0
C[C@@H](N)[C@](O)(Br)PC=O  15 ± 3
C[C@@H](N)[C@](O)(Br)/P=C/O  27 ± 3
C[C@@H](N)[C@](O)(Br)/P=C\O  35 ± 3
C[C@@H](N)[C@@]1(Br)O[C@H](O)P1  45 ± 3

---

CC#CP(C)(=NC(C)=O)OC  0
CC#CP(C)N(OC)C(C)=O  237 ± 3
CO/N=C(\C)OC(C)=C=PC  339 ± 3
CC(=O)N1OCC(C)C#P1C  377 ± 3

---

CC(=O)C1=COCCO1  0
CC1=C(C=O)OCCO1  12 ± 2
C/C=C(/C=O)OCC=O  50 ± 2
C=COC(C)C(=O)C=O  55 ± 2
C/C=C(\C=O)OCC=O  60 ± 2
CC1OCCOC1=C=O  85 ± 2
O=C[C@@]12C[C@@H]1OCCO2  99 ± 2
C=CC(=C=O)OCCO  144 ± 2
C=COCCOC#CO  316 ± 2

---

C/C=C/N(C)C=O  0
CN/C=C(/C)C=O  23 ± 2
C/N=C/C(C)=C\O  36 ± 2
C/N=C/C(C)=C/O  66 ± 2
CC1=CN(C)C1O  144 ± 2

---

O=CCCC=C=CCl  0
CCCC(=O)C#CCl  13 ± 2
ClC#CC1CCCO1  40 ± 2
ClC1=C=CCCCO1  54 ± 2
C=CCC(O)C#CCl  79 ± 2
Cl[C]C1=CCCCO1  138 ± 2